Calculated relative energies of isomers, kJ/mol (gas phase, no zero-point energy; best shapes found; from a machine-learned potential, ±2 kJ/mol)

CCC(=O)N=C=COC  0
CON1[C]CC(C)C1=O  131
C#CN(OC)C(=O)CC  160

---

COCN1CC(=O)[SiH2]1  0
CO/C=N/CC1O[SiH2]1  2
CO[C@@H]1N=C[C@H]([SiH3])O1  17
CO/C=N/CC(=O)[SiH3]  18
CO/C=N/C=C(/O)[SiH3]  24
CO/C=[NH+]/CC([O-])=[SiH2]  216

---

BN(C=N)CC(C)C  0
[BH3-]N=C=[NH+]C(C)CC  150
[BH3-]N(C#[NH+])CC(C)C  168
[BH3-][N+]1(C=N)CC1(C)C  202
[BH3-][N+]1(CC(C)C)C=N1  365

---

CC(=S)/C=C\C(C)=C(C)C  0
CC(S)=C=CC(C)=C(C)C  56
CC(C)=C(C)CC1=C(C)S1  115
C/C(=C/C1=C(S)C1)C(C)C  126
CC1=C([C@@H]2[C@@H](C)C2(C)C)S1  134